Calculated barriers (gas phase, no zero-point energy; relative to separate molecules; closed-shell steps only; from a machine-learned potential)

CC(=O)CF.N

| product | barrier (kcal/mol) | kind |
|---|---|---|
| CC(N)(O)CF | 29.9 ± 0.4 | addition |
| C.NC(=O)CF | 69.9 ± 0.4 |  |
| CC(N)=O.CF | 70.7 ± 0.4 |  |

FCS.Nc1ccccc1

| product | barrier (kcal/mol) | kind |
|---|---|---|
| NC1(SCF)C=CCC=C1 | 41.6 ± 0.7 | addition |
| NC1(SCF)C=CC=CC1 | 45.0 ± 0.8 | addition |
| NC1=CC(SCF)CC=C1 | 45.8 ± 0.7 | addition |
| NC1=CC=CC(SCF)C1 | 48.7 ± 0.7 | addition |
| NC1=CCC(SCF)C=C1 | 57.3 ± 2.1 | addition |
| NC1(C(F)S)C=CCC=C1 | 69.4 ± 0.7 | addition |

NC(=O)CF.Nc1ccccc1

| product | barrier (kcal/mol) | kind |
|---|---|---|
| N.O=C(CF)Nc1ccccc1 | 47.0 ± 0.8 |  |
| N=C1C=CC=C[C@@H]1[C@@](N)(O)CF | 49.8 ± 0.9 | addition |
| NC(=O)C(F)C1(N)C=CCC=C1 | 65.8 ± 0.9 | addition |

N#CCF.Nc1ccccc1

| product | barrier (kcal/mol) | kind |
|---|---|---|
| N[C@]12C=C[C@H](C=C1)C(CF)=N2 | 38.2 ± 0.8 | [4+2] cycloaddition |
| N=C1C=CC=CC1C(=N)CF | 42.1 ± 0.8 | addition |
| NC1=C[C@@H]2C=C[C@H]1C(CF)=N2 | 42.1 ± 0.8 | [4+2] cycloaddition |
| NC1=C[C@@H]2C=C[C@H]1N=C2CF | 43.9 ± 0.8 | [4+2] cycloaddition |
| N=C(CF)Nc1ccccc1 | 54.3 ± 0.8 | addition |
| N=C1C=CC=CC1/N=C/CF | 54.6 ± 0.8 | addition |
| NC1=CCC(N=C=CF)C=C1 | 66.3 ± 0.8 | addition |

CC(=O)CF.Nc1ccccc1

| product | barrier (kcal/mol) | kind |
|---|---|---|
| CC(O)(CF)Nc1ccccc1 | 29.7 ± 0.8 | addition |
| C[C@@](O)(CF)[C@H]1C=CC=CC1=N | 38.3 ± 0.8 | addition |
| C[C@@](O)(CF)[C@@H]1C=CC=CC1=N | 39.3 ± 0.8 | addition |
| C/C(=C\F)OC1(N)C=CC=CC1 | 54.2 ± 0.9 | addition |
| C[C@@H](CF)O[C@H]1C=CC=CC1=N | 61.2 ± 0.9 | addition |
| CC(=O)C(F)C1(N)C=CCC=C1 | 62.0 ± 0.8 | addition |
| CC(=O)Nc1ccccc1.CF | 72.2 ± 0.8 |  |

N#CCCF.Nc1ccccc1

| product | barrier (kcal/mol) | kind |
|---|---|---|
| N=C1C=CC=CC1C(=N)CCF | 44.7 ± 0.8 | addition |
| NC1=C[C@@H]2C=C[C@H]1N=C2CCF | 48.6 ± 0.8 | [4+2] cycloaddition |
| NC1=CCC(N=C=CCF)C=C1 | 64.5 ± 0.8 | addition |

FC[SiH3].Nc1ccccc1

| product | barrier (kcal/mol) | kind |
|---|---|---|
| N[C@H]1C=C[C@H]([SiH2]CF)C=C1 | 43.4 ± 0.7 | addition |
| NC1=CCC=CC1[SiH2]CF | 45.4 ± 0.7 | addition |
| CF.[SiH3]Nc1ccccc1 | 47.1 ± 0.7 |  |
| NC1=CC([SiH2]CF)C=CC1 | 47.5 ± 0.7 | addition |
| NC1(C(F)[SiH3])C=CCC=C1 | 68.7 ± 0.7 | addition |
| NC1=CCC=C[C@@H]1[C@@H](F)[SiH3] | 75.1 ± 0.7 | addition |
| N[C@H]1C=C[C@H]([C@@H](F)[SiH3])C=C1 | 79.1 ± 0.7 | addition |

B.FCC1CC1

| product | barrier (kcal/mol) | kind |
|---|---|---|
| B[C@@H]1C[C@@H]1CF.[H][H] | 15.9 ± 0.4 |  |

B.FCc1cccs1

| product | barrier (kcal/mol) | kind |
|---|---|---|
| BC1C=C(CF)SC1 | 4.7 ± 0.6 | addition |
| [BH2-]=C1C=[S+]C(CF)=C1.[H][H] | 13.7 ± 0.6 |  |
| FCC12[BH2-][S+]1CC=C2 | 34.1 ± 0.6 |  |

B.FCc1ccco1

| product | barrier (kcal/mol) | kind |
|---|---|---|
| B[C@@H]1C=CO[C@H]1CF | 0.6 ± 0.6 | addition |
| BC1C=C(CF)OC1 | 2.0 ± 0.6 | addition |
| Bc1ccc(CF)o1.[H][H] | 12.8 ± 0.6 |  |
| BF.Cc1ccco1 | 24.0 ± 0.6 |  |
| B[C@@H]1C=C[C@@H](CF)O1 | 24.2 ± 0.6 | addition |
| FCC12[BH2-][O+]1CC=C2 | 25.6 ± 0.6 |  |
| BC/C=C\C(=O)CF | 27.6 ± 0.6 |  |

FB(F)F.N#CCCF

| product | barrier (kcal/mol) | kind |
|---|---|---|
| FCC/C(F)=N/B(F)F | 33.9 ± 0.6 |  |

CSCF.FB(F)F

| product | barrier (kcal/mol) | kind |
|---|---|---|
| F.FCSCB(F)F | 61.9 ± 0.6 |  |